Computed reactions and their energies (gas phase, no zero-point energy; products in contact; machine-learned potential, ±0.3 kcal/mol)

reactant: CC(C)(C)CC(O)=[OH+]
product: CC(C)(C)CC#[O+].O
reaction energy: +10.6 kcal/mol